Calculated reactions (gas phase, no zero-point energy; relative to the pair in contact; products in contact; machine-learned potential, ±0.7 kcal/mol)

C=[N+]([O-])[O-:3].COC(=O)[O:2][CH2:1]C(C)(C)C → C=[N+]([O-])[O:3][CH2:1]C(C)(C)C.COC([O-])=[O:2] (substitution at carbon): broken C1–O2; formed C1–O3; activation energy 27 kcal/mol, energy change -2 kcal/mol

CC(=O)/C=C/[NH2:1].[O-][N+]([O-])=[CH2:2] → C/C([O-])=C/C=[NH:1].O=[N+]([O-])[CH3:2] (hydrogen transfer between molecules): broken N1–H3; formed H3–C2; activation energy 8 kcal/mol, energy change -3 kcal/mol

CC(=O)/[CH:1]=C/N.[O-][N+]([O-])=[CH2:2] → CC([O-])=[C:1]=CN.O=[N+]([O-])[CH3:2] (hydrogen transfer between molecules): broken C1–H3; formed H3–C2; activation energy 35 kcal/mol, energy change 28 kcal/mol

C=[N+:2]([O-])[O-:3].CC(=O)/C=C/[NH2:1] → C=[NH+:2][O-].CC(=O)/C=C/[NH:1][O-:3] (exchange): broken N1–H4, N2–O3; formed N1–O3, H4–N2; activation energy 54 kcal/mol, energy change 12 kcal/mol